Calculated start, saddle point and product (electronic energies, gas phase; ±1.2 kcal/mol)

[N-]=[N+]=NCCBr → N#N.N=CCBr (loss of nitrogen)

10
reactant, positions in Å
C -0.508 -0.373 -0.913
C -0.004 0.702 0.026
N -0.188 0.283 1.429
N 0.635 -0.555 1.809
N 1.336 -1.319 2.273
Br -0.306 0.220 -2.749
H -1.563 -0.571 -0.759
H 0.061 -1.295 -0.823
H 1.042 0.936 -0.179
H -0.588 1.609 -0.093

10
transition state, 40.5 kcal/mol above the reactant
C -0.515 -0.303 -0.974
C 0.004 0.736 0.004
N -0.247 0.518 1.347
N 0.892 -0.966 1.859
N 1.321 -1.684 2.574
Br -0.371 0.331 -2.806
H -1.559 -0.534 -0.790
H 0.084 -1.208 -0.918
H 0.988 1.124 -0.287
H -0.680 1.622 0.013

10
product, -51.3 kcal/mol relative to the reactant
C -0.703 0.163 -1.349
C -0.464 1.364 -0.503
N -1.343 1.727 0.339
N 2.406 -3.631 3.070
N 2.784 -4.259 3.887
Br -0.589 0.673 -3.223
H -1.692 -0.243 -1.177
H 0.064 -0.593 -1.206
H 0.484 1.883 -0.660
H -1.029 2.553 0.846

Bond lengths, start to saddle to product (Å; atoms in order): C2–H10 1.09, 1.12, 1.88; N3–N4 1.23, 1.94, 7.09; N3–H10 2.06, 1.79, 1.02